Computed reactions, easiest found (gas phase, no zero-point energy; reactants and products apart; closed-shell steps only; machine-learned potential)

product, barrier, reaction energy (kcal/mol)

# CC#CCNP.CSCC(C)O
CSCC(C)O/C(C)=C/CNP	62 ± 1	-28 ± 1  (addition)


# C/N=C(\C)CCCP
CNC1(C)CCCP1	46 ± 2	-12 ± 1
C=P.CC/C(C)=N/C	90 ± 2	24 ± 1


# CNCC#CCF
C=C=CCF.C=N	45 ± 1	14 ± 1
C[NH2+]CC#C[CH-]F	59 ± 1	53 ± 1  ([1,5] hydrogen shift)
C=C=C(F)CNC	66 ± 1	1 ± 1  ([1,3] shift of a group)
C#CCF.C=NC	67 ± 1	22 ± 1
C=C=C=CNC.F	71 ± 1	10 ± 1  (loss of hydrogen fluoride)
CNCC1=C(F)C1	81 ± 2	22 ± 1
CN1C/C1=C\CF	83 ± 2	3 ± 1


# CCCC(N)=S.C[C@]1(O)O[C@@H]1S
CCC[C@H](N)SS[C@H]1O[C@]1(C)O	60 ± 1	-8 ± 1  (addition)


# CC(S)(CN)CCl
CC(Cl)(CN)CS	46 ± 1	-2 ± 1
CCC(=S)CN.Cl	65 ± 1	14 ± 1  (loss of hydrogen chloride)
C/C(=C\N)CCl.S	68 ± 1	16 ± 1  (loss of hydrogen sulfide)
C/C(=C\Cl)CN.S	70 ± 1	22 ± 1  (loss of hydrogen sulfide)
C=C(CN)CCl.S	71 ± 1	23 ± 1  (loss of hydrogen sulfide)
CC(=S)CCl.CN	72 ± 1	25 ± 1  (loss of methylamine)
CC(=S)CN.CCl	80 ± 1	23 ± 1  (loss of chloromethane)


# CC(C)C(Br)(C=O)CCCO
C=CC.O/C=C(/Br)CCCO	58 ± 1	34 ± 1  (loss of propene)
C=CCC(Br)(C=O)C(C)C.O	73 ± 1	13 ± 1  (loss of water)
CC(C)C(Br)CCCOC=O	75 ± 1	-14 ± 1
C=O.CCC(Br)(C=O)C(C)C	96 ± 1	20 ± 1  (loss of formaldehyde)


# CC1/C(=C/Cl)CCN1C
C=NCC/C(=C/C)CCl	57 ± 1	11 ± 1
C=C/C(=C/Cl)CCNC	69 ± 1	15 ± 1
C=CN(C)CC/C=C\Cl	89 ± 1	18 ± 1
C[C@H]1N2CC[C@@]1(CCl)C2	105 ± 1	14 ± 1


# CC[C@]1(C)C[Si@@H](F)C[C@@H]1C
C=C(CC)[C@@H](C)C[Si@@H](C)F	100 ± 1	12 ± 1
C.CCC1=C[Si@@H](F)C[C@@H]1C	103 ± 1	15 ± 1  (loss of methane)


# FC1N=C(P)CSN1
F.PC1=NC=NSC1	37 ± 1	4 ± 1  (loss of hydrogen fluoride)
F.PC1=CSNC=N1	38 ± 1	13 ± 1  (loss of hydrogen fluoride)
FC1NSCC(=P)N1	41 ± 1	-4 ± 1  ([1,3] hydrogen shift)
F.P=C1CSNC=N1	60 ± 1	6 ± 1  (loss of hydrogen fluoride)
N=C(F)/N=C(/P)CS	74 ± 2	-1 ± 1
CSNC(F)N=C=P	92 ± 1	14 ± 1


# CC/C([SiH3])=C(\F)OC
CCC(C)([SiH3])C(=O)F	69 ± 1	-31 ± 1  ([1,3] shift of a group)
CCC([SiH2-])/C(F)=[O+]/C	74 ± 2	58 ± 2  ([1,2] hydrogen shift)


# C[C@H]1CC(=O)[C@H](C)CCO1
C=COCCC(C)C(=C)O	62 ± 1	27 ± 1
C/C=C/C(=O)C(C)CCO	63 ± 1	8 ± 1
C=CCC(=O)C(C)CCO	69 ± 1	12 ± 1
C=C[C@@H](C)C(=O)C[C@H](C)O	70 ± 1	8 ± 1
CCCCOC(C)C=C=O	91 ± 1	23 ± 1


# C#CO[C@H](CNC)[C@@H](N)ON
C=C=O.CN/C=C/C(N)ON	35 ± 1	-18 ± 1  (loss of ketene)
C#COC(C=N)CNC.NO	64 ± 1	19 ± 1
CNC[C@H]1O[C]CN[C@H]1ON	66 ± 2	13 ± 1